Computed reactions, easiest found (gas phase, electronic energies; products apart; closed-shell steps only; from a machine-learned potential, ±1.1 kcal/mol)

Reactant: COc1ccc(COP(=O)(OC)OC)cc1
Product: CO[PH](=O)OC.COc1ccc(C=O)cc1
Reaction energy: 36 kcal/mol
Barrier: 96 kcal/mol